Lowest calculated barriers found (gas phase, electronic energies; products apart; closed-shell steps only; machine-learned potential)

Start: CCSCC(C)OC
* C=CCSCC.CO, barrier 69 ± 1 kcal/mol; energy change +19 ± 1 kcal/mol  (loss of methanol)
* C=C(C)OC.CCS, barrier 72 ± 1 kcal/mol; energy change +15 ± 1 kcal/mol
* C=C.COC(C)CS, barrier 77 ± 1 kcal/mol; energy change +23 ± 1 kcal/mol  (loss of ethylene)

Start: C=NOC/C(C)=C(\N)SC
* C=C(C)C(=N)SC.C=NO, barrier 34 ± 1 kcal/mol; energy change +7 ± 1 kcal/mol
* CSC(=N)C1(C)CNOC1, barrier 37 ± 1 kcal/mol; energy change -12 ± 1 kcal/mol
* C=C(C)C(N)(CN=O)SC, barrier 39 ± 1 kcal/mol; energy change +8 ± 1 kcal/mol  ([3,3] sigmatropic shift)

Start: C/C=C(\C)C1=NNC1
* C=C(N=N)/C(C)=C/C, barrier 33 ± 1 kcal/mol; energy change -1 ± 1 kcal/mol  (ring opening)
* C/C=C(\C)C#N.C=N, barrier 44 ± 2 kcal/mol; energy change -17 ± 1 kcal/mol  (retro-[2+2] cycloaddition)
* CC/C(C)=C1/CN=N1, barrier 86 ± 1 kcal/mol; energy change +3 ± 1 kcal/mol  ([1,5] hydrogen shift)

Start: C/C=C(/C(N)=O)C(C)C
* C/C=C(/C(=N)O)C(C)C, barrier 47 ± 1 kcal/mol; energy change +12 ± 1 kcal/mol  ([1,3] hydrogen shift)
* CCC1(C(C)C)NC1=O, barrier 71 ± 1 kcal/mol; energy change +31 ± 1 kcal/mol
* C/C=C\C(C)C.N=C=O, barrier 74 ± 1 kcal/mol; energy change +18 ± 1 kcal/mol  (loss of isocyanic acid)
* C.C=C/C(=C\C)C(N)=O, barrier 84 ± 1 kcal/mol; energy change +20 ± 1 kcal/mol  (loss of methane)